Retro-[2+2] cycloaddition, calculated reaction energy and barrier (gas phase, no zero-point energy; products apart; closed-shell steps only)

(reaction energy, barrier; kcal/mol)
- O=C1NC(F)O1 → N=C=O.O=CF: -1.7 ± 0.4, 33.6 ± 0.4
- O=C1NC(F)O1 → N=CF.O=C=O: -13.1 ± 0.4, 35.3 ± 0.4
- C=C1CC(S)(OC)O1 → C=C(S)OC.C=C=O: +13.1 ± 0.6, 39.0 ± 0.6
- CC1OCS1 → C=O.CC=S: +11.2 ± 0.4, 40.5 ± 0.4
- CC1(N=O)C(=O)NC1=S → CC(=C=O)N=O.N=C=S: +17.6 ± 0.6, 42.7 ± 0.7
- O=C1CCC1(S)SS → C=C.O=C=C(S)SS: +28.9 ± 0.6, 50.6 ± 0.6
- OC[C@H]1C[C@@H](Cl)O1 → C=CCO.O=CCl: +7.0 ± 0.5, 52.3 ± 0.5
- CS[C@H]1S[C@@H](C)[C@@H]1O → CC=S.CS/C=C\O: +24.4 ± 0.6, 55.6 ± 0.6
- CN1C[C@](C)(Cl)[C@@H]1S → C/C(Cl)=C/S.C=NC: +16.0 ± 0.6, 57.2 ± 2.1
- C=NCC1(C)CCN1 → C=N.C=NCC(=C)C: +16.8 ± 0.6, 62.3 ± 2.1
- CPC[C@H]1[C@H]2[C@H](CP2C)N1C → C/N=C/CPC.CP1C=CC1: +12.0 ± 0.8, 64.7 ± 2.2
- C[C@H](S)C[C@]1(CF)C=CO1 → C#C.CC(S)CC(=O)CF: +15.3 ± 0.7, 67.8 ± 0.7